Retro-[4+2] cycloaddition: 10 computed examples (gas phase, electronic energies; closed-shell steps only; machine-learned potential, ±0.7 kcal/mol)

barrier in kcal/mol
- Cn1ccc2c1CCCS2 → C=C.C=C1C(=S)C=CN1C: 56
- CNCC1C=NCN(O)C1 → C=N/C=C/CNC.C=NO: 54
- CC[C@@]1(Cl)[C@H](C)CC=N[C@@H]1O → C/C=C(\Cl)CC.C=C/N=C/O: 60
- BrC1=C=CCNC1 → C#CC(=C)Br.C=N: 42
- CCC1(C)CN=NCO1 → C=NN=C.CCC(C)=O: 52
- CC1CON=C(Br)O1 → C=CC.O=NC(=O)Br: 55
- O=C(O)/C=C1/CC=CC(=O)O1 → C=CC=C=O.O=C=CC(=O)O: 53
- CCC1=C(SC)NC=CC1 → C=CC=N.CCC#CSC: 81
- C[C@@H](F)C1=C=NCS[C@@H]1N → C=NC#CC(C)F.NC=S: 28
- BrC1=C=CCNC1 → C=CC#CBr.C=N: 40